Calculated barriers (electronic energies, gas phase)

From CC[C@@H](N)[C@@](C)(O)Cl
* CCC(N)C(C)=O.Cl, barrier 124 ± 2 kJ/mol  (loss of hydrogen chloride)
* C=C(O)C(N)CC.Cl, barrier 182 ± 2 kJ/mol  (loss of hydrogen chloride)
* C/C=C/C(C)(O)Cl.N, barrier 329 ± 2 kJ/mol  (loss of ammonia)
* CC/C(N)=C(\C)Cl.O, barrier 342 ± 2 kJ/mol  (loss of water)
* C.CCC(N)C(=O)Cl, barrier 382 ± 2 kJ/mol  (loss of methane)
* CC(=O)Cl.CCCN, barrier 387 ± 2 kJ/mol


From S=C1COC12COC2
* C1OCC12O[C@@H]1S[C@@H]12, barrier 207 ± 2 kJ/mol
* C1OCC12OC21CS1, barrier 233 ± 9 kJ/mol
* C1OCC12SC21CO1, barrier 239 ± 9 kJ/mol